Isomers by computed energy, kcal/mol (gas phase, electronic energies; best shapes found; machine-learned potential, ±0.7 kcal/mol)

isomer,energy
C=C(C)C1(N)NSCCS1,0
C=C(C)C(=N)NSCCS,3
C=C(C)C(=N)SCCSN,4
C=C(C)C(N)(N)SCC=S,8
C=C(C)C1([NH3+])[N-]SCCS1,33